Computed reactions, easiest found (gas phase, electronic energies; products apart; ±2 kJ/mol)

Start: CCC/C=N\C=O
  CC/C=C\N=C/O   activation energy 137 kJ/mol, ΔE = 16 kJ/mol
  CC/C=C/N=C\O   activation energy 138 kJ/mol, ΔE = 18 kJ/mol
  CCC1CN=CO1   activation energy 247 kJ/mol, ΔE = -27 kJ/mol
  C=C.C=CNC=O   activation energy 249 kJ/mol, ΔE = 74 kJ/mol
  C[C@H]1CC=N[C@H]1O   activation energy 322 kJ/mol, ΔE = -27 kJ/mol

* * *

Start: C=C(CS)C(=C=O)PC=N
  C=C(CS)C1=[PH]=CNC1=O   activation energy 16 kJ/mol, ΔE = -28 kJ/mol
  C=C(CS)C(=C=O)/P=C/N   activation energy 173 kJ/mol, ΔE = -16 kJ/mol

* * *

Start: CC1=CC=NC([SiH3])C1
  CC1([SiH3])C=CN=CC1   activation energy 125 kJ/mol, ΔE = 12 kJ/mol
  CC1C=CN=C([SiH3])C1   activation energy 181 kJ/mol, ΔE = 12 kJ/mol
  C=C(C)/C=C\N=C\[SiH3]   activation energy 187 kJ/mol, ΔE = 91 kJ/mol
  CC1=CC([SiH3])NC=C1   activation energy 212 kJ/mol, ΔE = 18 kJ/mol
  C[C@H]1C=CN2[SiH2][C@@H]2C1   activation energy 217 kJ/mol, ΔE = 26 kJ/mol
  C[C@]12CC([SiH3])=N[C@H]1C2   activation energy 277 kJ/mol, ΔE = 42 kJ/mol
  C=C1C=CNC([SiH3])C1   activation energy 300 kJ/mol, ΔE = 12 kJ/mol